Lowest calculated barriers found (gas phase, electronic energies; relative to the pair in contact; products in contact; machine-learned potential, ±0.8 kcal/mol)

Start: CSC(=O)CS(C)(=O)=O.C[S-]

| product | barrier (kcal/mol) | reaction energy (kcal/mol) | kind |
|---|---|---|---|
| CS.CSC(=O)C=S(C)(=O)[O-] | 5 | -6 | hydrogen transfer between molecules |
| CSCS(C)(=O)=O.C[S-].[C-]#[O+] | 51 | 15 | loss of carbon monoxide |
| CS(=O)(=O)CC(=O)[S-].CSC | 57 | -15 | substitution at carbon |

Start: CSC(=O)COc1ccccc1.[CH2-]C#N

| product | barrier (kcal/mol) | reaction energy (kcal/mol) | kind |
|---|---|---|---|
| CSC([O-])(CC#N)COc1ccccc1 | 6 | -20 | addition |
| CSCC#N.O=[C-]COc1ccccc1 | 62 | 22 | substitution at sulfur |